Calculated reaction energies (gas phase, no zero-point energy; reactants and products apart; closed-shell steps only; ±0.6 kcal/mol)

reaction, reaction energy (kcal/mol)
N=C1OCSCC1CS >> N=C1SCC1CSCO  +11
N=C1OCSCC1CS >> C=C(CS)C(=N)OCS  +13
N=C1OCSCC1CS >> N=CC(CS)CSC=O  +5
N=C1OCSCC1CS >> C=S.N=C1CCSCO1  +32
N=C1OCSCC1CS >> N#COCSCCCS  +21
CN1OC1(C)Cl >> CC(=O)N(C)Cl  -34
CN1OC1(C)Cl >> C/C(Cl)=[N+](/C)[O-]  -5
CN1OC1(C)Cl >> CN(C)C(=O)Cl  -59
CN1OC1(C)Cl >> C=NC(C)(O)Cl  -42
CN1OC1(C)Cl >> C=N.CC(=O)Cl  -35
CN1OC1(C)Cl >> C=C1ON1C.Cl  +28
CN1OC1(C)Cl >> C=C(Cl)N(C)O  +1
C=NNCC=O.CC1SCNS1 >> C=NNC[C@@H](O)N1CS[C@H](C)S1  -13
C=NNCC=O.CC1SCNS1 >> C=NNC[C@@H](O)N1CS[C@@H](C)S1  -8
C[C@@H]1C=C[C@](O)(S)[C@@]1(C)CO >> C[C@@H]1C=CC(=S)[C@@]1(C)CO.O  0
C[C@@H]1C=C[C@](O)(S)[C@@]1(C)CO >> C[C@H](/C=C\C(O)=S)[C@H](C)CO  +2
CNCC(N)=S.C[C@@H]1C[C@@H]1C=O >> CNCC(=N)S[C@@H](O)[C@H]1C[C@H]1C  -3
FCC1=COC1.Oc1ccco1 >> O=C1OC=C[C@@H]1[C@@H]1OC[C@H]1CF  -42
FCC1=COC1.Oc1ccco1 >> O[C@@H]1C=C[C@@H](C2=C(CF)CO2)O1  -13
FCC1=COC1.Oc1ccco1 >> O[C@@]1([C@@H](F)C2=COC2)C=CCO1  -13